Easiest reactions found, calculated (gas phase, electronic energies; reactants and products apart; machine-learned potential, ±0.8 kcal/mol)

CON(C)/C(F)=C\O
- C/N=C(/F)C=O.CO: energy change -26.5 kcal/mol; Ea = 26.5 kcal/mol  (loss of methanol)

C/C=N/OC.CC1C=C(F)N1
- CON[C@@H](C)[C@H]1C(F)=N[C@@H]1C: energy change -25.1 kcal/mol; Ea = 25.6 kcal/mol  (addition)
- CCN(OC)[C@@H]1C(F)=N[C@H]1C: energy change -20.8 kcal/mol; Ea = 40.2 kcal/mol  (addition)
- CCN(OC)[C@@H]1C(F)=N[C@@H]1C: energy change -19.8 kcal/mol; Ea = 46.0 kcal/mol  (addition)
- C=CN(OC)[C@H]1[C@H](C)N[C@@H]1F: energy change -17.0 kcal/mol; Ea = 49.5 kcal/mol  (addition)